Reactions found by calculation (electronic energies, gas phase; products apart; closed-shell steps only; machine-learned potential)

reactant: CCS[CH:1]1N[S:2]1
product: CCS/[CH:1]=[NH+]/[S-:2]
bonds: broken C1-S2
reaction energy: -13 ± 2 kJ/mol
barrier: 81 ± 2 kJ/mol

reactant: CC[S:1][CH:2]1[NH:3][S:4]1
product: CC[S:1][S:4][CH:2]=[NH:3]
bonds: broken S1-C2, N3-S4; formed S1-S4
reaction energy: -114 ± 2 kJ/mol
barrier: 184 ± 9 kJ/mol

reactant: CCS[CH:1]1[NH:2][S:3]1
product: CCS[C:1](=[NH:2])[SH:3]
bonds: broken C1-H4, N2-S3; formed S3-H4
reaction energy: -106 ± 2 kJ/mol
barrier: 191 ± 9 kJ/mol

reactant: CC[S:1][CH:2]1[NH:3][S:4]1
product: CC[S:1]([CH:2]=[NH:3])=[S:4]
bonds: broken C2-S4, N3-S4; formed S1-S4
reaction energy: -42 ± 2 kJ/mol
barrier: 191 ± 9 kJ/mol

reactant: CC[S:1][CH:2]1S[NH:3]1
product: CC[SH:1].S1[CH:2]=[N:3]1
bonds: broken S1-C2, N3-H4; formed S1-H4
reaction energy: 119 ± 2 kJ/mol
barrier: 266 ± 2 kJ/mol

reactant: C[CH2:1][S:2][CH:3]1N[S:4]1
product: C[CH2:1][S:4]N[CH:3]=[S:2]
bonds: broken C1-S2, C3-S4; formed C1-S4
reaction energy: -85 ± 2 kJ/mol
barrier: 267 ± 2 kJ/mol


reactant: N#CC1=[C:1](N)[NH:2]1
product: N#CC([C:1]N)=[NH:2]
bonds: broken C1-N2
reaction energy: -64 ± 2 kJ/mol
barrier: 77 ± 2 kJ/mol

reactant: N#C[C:1]1=C(N)[NH:2]1
product: N#C[CH:1]1C(N)=[N:2]1
bonds: broken N2-H3; formed C1-H3
reaction energy: -144 ± 2 kJ/mol
barrier: 89 ± 2 kJ/mol

reactant: C(C1=C([NH2:2])N1)#[N:1]
product: C(=C1NC1=[NH:2])=[NH:1]
bonds: broken N2-H3; formed N1-H3
reaction energy: 38 ± 2 kJ/mol
barrier: 211 ± 2 kJ/mol

reactant: N#CC1=[C:1]([NH2:2])[NH:3]1
product: N#CC(=[C:1]=[NH:2])[NH2:3]
bonds: broken C1-N3, N2-H4; formed N3-H4
reaction energy: -152 ± 2 kJ/mol
barrier: 231 ± 2 kJ/mol


reactant: C[C:1](CF)([NH2:2])[C:3]#CC1=CC1
product: C(C1=CC1)#[CH:3].C[C:1](CF)=[NH:2]
bonds: broken C1-C3, N2-H4; formed C3-H4
reaction energy: 86 ± 3 kJ/mol
barrier: 297 ± 3 kJ/mol

reactant: N[C:2](CF)([CH3:1])[C:3]#CC1=CC1
product: C(C1=CC1)#[CH:3].N[C:2](CF)=[CH2:1]
bonds: broken C1-H4, C2-C3; formed C3-H4
reaction energy: 100 ± 3 kJ/mol
barrier: 309 ± 3 kJ/mol

reactant: NC(CF)([CH3:1])[C:2]#CC1=[CH:3]C1
product: NC1(CF)[CH2:1][C:2]1=C=C1C[CH2:3]1
bonds: broken C1-H4; formed C1-C2, C3-H4
reaction energy: 13 ± 3 kJ/mol
barrier: 322 ± 3 kJ/mol

reactant: CC(N)(CF)[C:1]#CC1=C[CH2:2]1
product: CC(N)(CF)[CH:1]=C=C1C=[CH:2]1
bonds: broken C2-H3; formed C1-H3
reaction energy: 34 ± 3 kJ/mol
barrier: 347 ± 3 kJ/mol

reactant: CC(CF)([NH2:1])[C:2]#[C:3]C1=CC1
product: CC1(CF)[NH:1]/[C:2]1=[CH:3]/C1=CC1
bonds: broken N1-H4; formed N1-C2, C3-H4
reaction energy: 23 ± 3 kJ/mol
barrier: 382 ± 3 kJ/mol


reactant: CSC1=C[CH2:1][O:2]C(F)=N1
product: CS/C(C=[CH2:1])=N/C(F)=[O:2]
bonds: broken C1-O2
reaction energy: -42 ± 3 kJ/mol
barrier: 77 ± 3 kJ/mol

reactant: CSC1=C[CH2:1]O[C:2](F)=N1
product: CSC1=N[CH:2](F)O[CH:1]=C1
bonds: broken C1-H3; formed C2-H3
reaction energy: -30 ± 3 kJ/mol
barrier: 214 ± 3 kJ/mol